Calculated reactions, lowest barriers found (gas phase, electronic energies; products apart; closed-shell steps only; machine-learned potential, ±0.6 kcal/mol)

reaction, barrier, reaction energy (kcal/mol)
C/N=N/CCC(C)Cl>>C/C=C/C/N=N/C.Cl,57.4,20.1
C/N=N/CCC(C)Cl>>C=CCC/N=N/C.Cl,58.5,21.8
C/N=N/CCC(C)Cl>>CN/N=C/CC(C)Cl,65.7,-0.7
C/N=N/CCC(C)Cl>>C=NNCCC(C)Cl,67.2,2.4
C/N=N/CCC(C)Cl>>C/N=N/CCCCCl,75.5,2.5
C/N=N/CCC(C)Cl>>C=N/N=C\CC(C)Cl.[H][H],87.9,29.9